Easiest reactions found, calculated (gas phase, electronic energies; products apart; closed-shell steps only; ±0.03 eV)

# C#CC(N)/C=C/CC(=C)C
  C=C(C)C/C=C/C1(N)C=C1   reaction energy 0.63 eV; Ea = 2.71 eV
  C#CC([NH3+])/[C-]=C/CC(=C)C   reaction energy 3.04 eV; Ea = 3.12 eV
  C#C.C=C(C)C/C=C/C=N   reaction energy 0.75 eV; Ea = 3.23 eV
  C=C(C)C/C=C/C1NC1=C   reaction energy 0.16 eV; Ea = 3.96 eV


# C/C(N)=C/CNN
  C/C(N)=C/C=N.N   reaction energy -0.94 eV; Ea = 3.02 eV
  C=C([NH3+])[CH-]CNN   reaction energy 2.49 eV; Ea = 3.27 eV